[R]COCOC with silane: computed barriers against R (gas phase, no zero-point energy; reactants and products apart; closed-shell steps only; lowest routes found; machine-learned potential, ±3 kJ/mol)

R = cyano: COCOCC#N.[SiH4] → COC.N#CCO[SiH3]

R,barrier / kJ/mol,reaction energy / kJ/mol
isopropyl,257,-133
H,264,-120
carbamoyl,265,-132
cyclobutyl,266,-132
amino,268,-124
cyano,282,-115